Isomers by computed energy, kcal/mol (gas phase, no zero-point energy; best shapes found; machine-learned potential, ±0.6 kcal/mol)

| isomer | energy |
|---|---|
| NC1(C=O)CCCN1BO | 0.0 |
| NC12CCC[N+]13O[BH-]3OC2 | 41.2 |
| NC1(C=O)CCC[N+]12[BH2-]O2 | 78.2 |
| CCC[N+]1(C(=N)C=O)[BH2-]O1 | 91.3 |

| isomer | energy |
|---|---|
| COCc1ccc(F)cc1 | 0.0 |
| FC1=CC2COCC2=CC1 | 16.0 |
| FC1=C[C@@H]2COC[C@H]2C=C1 | 20.7 |
| CO[C@H]1[C@@H]2C=C(F)C=C[C@@H]21 | 35.9 |
| COCC1=CCC(F)=C=C1 | 74.9 |
| [CH2-][OH+]Cc1ccc(F)cc1 | 83.8 |

| isomer | energy |
|---|---|
| C/C(=C/C=O)NCN | 0.0 |
| CC1=CC(O)NCN1 | 1.7 |
| C=NC(O)CC(C)=N | 9.4 |
| C=NC(O)/C=C(/C)N | 15.5 |
| CC1=CC(O)[NH2+]C[N-]1 | 33.5 |
| CC1=[NH+]CNC([O-])C1 | 41.0 |

| isomer | energy |
|---|---|
| CC/C=C(/C=O)NC | 0.0 |
| CCC/C(C=O)=N/C | 5.2 |
| C=N/C(=C\CC)CO | 13.2 |
| CC[C@@H]1/C(=N/C)[C@@H]1O | 34.0 |